Computed reactions and their energies (gas phase, no zero-point energy; reactants and products apart; closed-shell steps only; from a machine-learned potential)

From C/C(=C\C1CO1)C1CC1
1. CC(/C=C\C=O)C1CC1; reaction energy -91 ± 2 kJ/mol
2. CC(=O)/C=C(\C)C1CC1; reaction energy -125 ± 2 kJ/mol

From CC[C@H]1O[C@@H]1CCOC
1. CCCC(=O)CCOC; reaction energy -102 ± 2 kJ/mol
2. C/C=C/C(O)CCOC; reaction energy -40 ± 2 kJ/mol
3. C/C=C\C(O)CCOC; reaction energy -26 ± 2 kJ/mol
4. CC/C=[O+]\[CH-]CCOC; reaction energy 200 ± 2 kJ/mol
5. C=C[C@H]1O[C@@H]1CC.CO; reaction energy 72 ± 2 kJ/mol

From CC(N)CN=N.CSC(C)(C)N
1. C.CC(N)C/N=N\SC(C)(C)N; reaction energy -20 ± 4 kJ/mol

From N/C=C\C=C/c1ccc(N)cc1
1. N=C/C=C\Cc1ccc(N)cc1; reaction energy 16 ± 4 kJ/mol